Lowest calculated barriers found (electronic energies, gas phase; machine-learned potential, ±3 kJ/mol)

reaction, barrier, reaction energy (kJ/mol)
CC[C@@H]1C/C(=C\S)C[C@@H]1C>>CC[C@@H]1C[C@@H](C=S)C[C@@H]1C  209  11
CC[C@@H]1C/C(=C\S)C[C@@H]1C>>C[C@@H]1[C@@H]2C[C@@]1(CS)C[C@@H]2C  412  47